Isomers by computed energy, eV (gas phase, electronic energies; best shapes found; ±0.03 eV)

C#Cc1cnc[nH]1 < C=C=C1C=NC=N1 < C#CC1=NCN=C1 < C#Cc1c[nH+][c-][nH]1
0.00, 0.59, 0.78, 1.13

c1ncc(C2CCC2)[nH]1 < C1=NCN=C1C1CCC1 < C1=NC=NC1C1CCC1
0.00, 0.58, 0.71

C=C=CCCN=C=O < C=C/C=C(\C)OC#N < C=C(OC#N)C1CC1
0.00, 0.44, 0.83

C/N=C1/COC=CC1C < C=C1OC/C(=N/C)C1C < C#CC(C)/C(CO)=N\C < C=N[C@]1(CO)C(=C)[C@H]1C < C#C[C@H](C)[C@]1(NC)CO1
0.00, 0.01, 1.13, 1.39, 1.76